Substituent effects on [R]C(O)C(=O)CO, calculated (gas phase, no zero-point energy; products apart; closed-shell steps only; lowest routes found)

R = dihydroxyboryl: O=C(CO)C(O)B(O)O → O=CB(O)O.O=CCO

| R | barrier (kcal/mol) | reaction energy (kcal/mol) |
|---|---|---|
| methoxy | 78.0 ± 0.3 | +4.5 ± 0.3 |
| acetoxy | 94.6 ± 0.4 | +17.0 ± 0.4 |
| chloro | 95.9 ± 0.5 | +15.6 ± 0.5 |
| isopropenyl | 96.8 ± 0.4 | +15.4 ± 0.4 |
| methyl | 97.2 ± 0.3 | +20.6 ± 0.3 |
| cyclobutyl | 97.6 ± 0.4 | +21.0 ± 0.4 |
| 4-cyanophenyl | 97.7 ± 1.0 | +18.2 ± 1.0 |
| bromo | 98.0 ± 0.5 | +17.5 ± 0.5 |
| aminomethyl | 99.8 ± 0.6 | +22.2 ± 0.6 |
| dimethylphosphino | 101.2 ± 0.6 | +24.0 ± 0.6 |
| cyanomethyl | 101.3 ± 0.7 | +22.4 ± 0.6 |
| hydroxymethyl | 103.3 ± 0.4 | +20.1 ± 0.3 |
| methoxymethyl | 103.5 ± 0.4 | +23.6 ± 0.4 |
| carboxymethyl | 104.8 ± 0.4 | +23.2 ± 0.4 |
| difluoromethyl | 105.9 ± 0.7 | +24.5 ± 0.6 |
| methoxycarbonyl | 107.2 ± 0.4 | +24.7 ± 0.4 |
| dihydroxyboryl | 111.1 ± 0.7 | +28.7 ± 0.6 |